Loss of hydrogen: 10 computed examples (electronic energies, gas phase; products apart; closed-shell steps only)

reaction energy, barrier in kJ/mol
- C/C(=C\P)C(C)C → C=C(C=P)C(C)C.[H][H]: 136 ± 2, 231 ± 2
- C#CCC/C=[NH+]/[BH2-]C → C#CCC/C=N\BC.[H][H]: 26 ± 2, 191 ± 3
- C[C@]1(N)CNC[C@H]1N → CC1(N)CNCC1=N.[H][H]: 119 ± 2, 423 ± 3
- C#CCC/C=[NH+]/[BH2-]C → C#CCC/C=N/BC.[H][H]: 84 ± 2, 193 ± 2
- C[SiH2]C(S)CF → C[Si@H]1S[C@H]1CF.[H][H]: 60 ± 2, 239 ± 2
- C/C=C(/C)C=O → C=CC(=C)C=O.[H][H]: 155 ± 1, 383 ± 1
- C=C([SiH3])SC → CSC1=C[SiH2]1.[H][H]: 181 ± 1, 383 ± 2
- C/C(F)=C/C(C)(N)[SiH3] → C/C(F)=C/C1(C)N[SiH2]1.[H][H]: 134 ± 2, 315 ± 2
- C/N=C/O/N=C/O → C/N=C/ON=C=O.[H][H]: 129 ± 2, 390 ± 2
- C[SiH2]C(S)CF → C[Si@H](F)[C@@H]1CS1.[H][H]: -95 ± 2, 220 ± 2